Calculated reactions, lowest barriers found (gas phase, no zero-point energy; products apart; machine-learned potential, ±3 kJ/mol)

From NC(F)N1CCSC1=C=C=O

| product | reaction energy (kJ/mol) | barrier (kJ/mol) | kind |
|---|---|---|---|
| N=CF.O=C=CC1=NCCS1 | 33 | 129 |  |
| F.N[C]N1CCSC1=C=C=O | 143 | 140 | loss of hydrogen fluoride |
| F.N=CN1CCSC1=C=C=O | 31 | 155 | loss of hydrogen fluoride |
| N/C(F)=N\CCSC#CC=O | 95 | 296 |  |
| O=C1C=C2SCCN2C(F)N1 | -170 | 297 |  |